Calculated reactions (gas phase, no zero-point energy; relative to separate molecules; closed-shell steps only)

**FCC1=CNCO1**
- C=C1OCNC1F: Ea = 203 ± 2 kJ/mol  ([1,3] shift of a group)
- FCC1[CH-][NH+]=CO1: Ea = 268 ± 2 kJ/mol  (hydrogen shift)

* * *

**C#CC1=[S+][BH2-]1.C=C([SiH2-])C=[OH+]**
- C=C(C=O)[SiH2]C=C=C1[BH2-][SH+]1: Ea = -12 ± 3 kJ/mol  (addition)

* * *

**Nc1ccc([C@H](Br)CC[C@H]2CO2)cc1**
- CC(=O)CCC(Br)c1ccc(N)cc1: Ea = 259 ± 9 kJ/mol

* * *

**CCC(Br)c1ccc(C)cc1**
- Br.C/C=C/c1ccc(C)cc1: Ea = 192 ± 3 kJ/mol  (loss of hydrogen bromide)
- CC1=C[C@H]2CC[C@@H](Br)C2=CC1: Ea = 411 ± 3 kJ/mol